Computed reactions, easiest found (gas phase, electronic energies; reactants and products apart; closed-shell steps only)

Reactions of C=P.O=C(O)CS(=O)(=O)Cl
- CPOS(=O)(Cl)=CC(=O)O: Ea = 1.36 ± 0.03 eV; energy change -0.11 ± 0.03 eV
- O=S(=O)(Cl)/C=C(/O)OCP: Ea = 1.66 ± 0.03 eV; energy change 0.32 ± 0.03 eV
- C=POC(O)CS(=O)(=O)Cl: Ea = 2.00 ± 0.03 eV; energy change -0.63 ± 0.03 eV
- O=C(O)C=S(=O)(Cl)OCP: Ea = 2.02 ± 0.03 eV; energy change 0.86 ± 0.03 eV
- C=PO[SH](=O)(Cl)CC(=O)O: Ea = 2.34 ± 0.03 eV; energy change 0.83 ± 0.03 eV
- CPC(C(=O)O)S(=O)(=O)Cl: Ea = 2.40 ± 0.03 eV; energy change -1.35 ± 0.03 eV

Reactions of C=CC(=O)N(C)NC
- C=C/C(O)=N\C.C=N: Ea = 2.40 ± 0.03 eV; energy change 0.37 ± 0.02 eV
- C=C/C(O)=N/C.C=N: Ea = 2.67 ± 0.02 eV; energy change 0.40 ± 0.02 eV
- C/N=N/C.CC=C=O: Ea = 2.68 ± 0.09 eV; energy change 1.22 ± 0.02 eV
- C=CC(=O)N=C.CN: Ea = 3.38 ± 0.03 eV; energy change 0.26 ± 0.02 eV
- CC1CNN(C)C1=O: Ea = 4.09 ± 0.03 eV; energy change -0.92 ± 0.02 eV